Computed reactions, easiest found (gas phase, no zero-point energy; relative to separate molecules; ±0.8 kcal/mol)

**CC(C)OC=S.N=NC1=NS1**

| product | reaction energy (kcal/mol) | barrier (kcal/mol) |
|---|---|---|
| CC(C)OC1SNN=C2SN21 | -13 | 21 |
| CC(C)OC1[NH+]=NC([S-])=NS1 | -27 | 27 |